Easiest reactions found, calculated (electronic energies, gas phase; closed-shell steps only; machine-learned potential, ±2 kJ/mol)

reactant: NC=C1CCSCC1
product: N=CC1CCSCC1
barrier: 313 kJ/mol
reaction energy: 2 kJ/mol

reactant: NC=C1CCSCC1
product: C=C(C=N)CCSC
barrier: 327 kJ/mol
reaction energy: 71 kJ/mol